Calculated reactions, lowest barriers found (gas phase, no zero-point energy; reactants and products apart; closed-shell steps only; machine-learned potential)

Reactions of CC1=C(C)C(C)(S)N(CN)C1
* CC1=C(C)C(C)([S-])[NH+](CN)C1, barrier 115 ± 3 kJ/mol, energy change 61 ± 3 kJ/mol  ([1,3] hydrogen shift)
* C=C1C(C)=C(C)CN1CN.S, barrier 125 ± 3 kJ/mol, energy change 56 ± 3 kJ/mol  (loss of hydrogen sulfide)
* C[C@@H]1CN(CN)[C@@]2(C)S[C@@]12C, barrier 225 ± 3 kJ/mol, energy change -18 ± 3 kJ/mol
* C[C@H]1[C@@]2(C)CN(CN)[C@]1(C)S2, barrier 239 ± 9 kJ/mol, energy change 27 ± 3 kJ/mol
* C=N.CC1=C(C)C(C)(S)NC1, barrier 252 ± 3 kJ/mol, energy change 85 ± 3 kJ/mol
* C/C=C(\C)CN(CN)C(C)=S, barrier 323 ± 3 kJ/mol, energy change 7 ± 3 kJ/mol
* C=C=C(C)CN(CN)C(C)S, barrier 501 ± 3 kJ/mol, energy change 153 ± 3 kJ/mol

Reactions of CSN(N)CCOC=N
* CSN(N)CCNC=O, barrier 226 ± 3 kJ/mol, energy change -78 ± 3 kJ/mol  ([1,3] shift of a group)
* C=CN(N)SC.NC=O, barrier 242 ± 3 kJ/mol, energy change 0 ± 3 kJ/mol
* C#N.CSN(N)CCO, barrier 270 ± 3 kJ/mol, energy change 60 ± 3 kJ/mol  (loss of hydrogen cyanide)
* CS/N=C/COC=N.N, barrier 294 ± 3 kJ/mol, energy change -56 ± 3 kJ/mol  (loss of ammonia)

Reactions of CNC(C=O)COC
* C=N.COC/C=C/O, barrier 241 ± 2 kJ/mol, energy change 103 ± 2 kJ/mol
* C=N.COC/C=C\O, barrier 278 ± 2 kJ/mol, energy change 91 ± 2 kJ/mol
* C=O.CN/C=C/OC, barrier 293 ± 2 kJ/mol, energy change 117 ± 2 kJ/mol  (loss of formaldehyde)
* CNC(CO)C(C)=O, barrier 439 ± 9 kJ/mol, energy change -81 ± 2 kJ/mol

Reactions of Fc1cc[nH]c1.O=C1C(F)N1O
* ON1[C@@H](F)[C@]1(O)[C@@H]1C=NC=C1F, barrier 169 ± 4 kJ/mol, energy change -34 ± 4 kJ/mol  (addition)
* ON1C(F)=C1OC1CC(F)=CN1, barrier 231 ± 4 kJ/mol, energy change 159 ± 4 kJ/mol  (addition)
* ON1[C@@H](F)[C@]1(O)[C@H]1NC=C=C1F, barrier 293 ± 4 kJ/mol, energy change 156 ± 4 kJ/mol  (addition)

Reactions of C/C(C(=O)O)=C(/F)[SiH2]O
* CC(=C(O)O)C1(F)O[SiH2]1, barrier 232 ± 3 kJ/mol, energy change 177 ± 3 kJ/mol
* CC1=C(O)OC1(F)[SiH2]O, barrier 253 ± 3 kJ/mol, energy change 145 ± 3 kJ/mol  (ring closure (ring of 4))
* C/C=C(/F)[SiH2]O.O=C=O, barrier 287 ± 3 kJ/mol, energy change -25 ± 3 kJ/mol  (loss of carbon dioxide)
* C[C@@H](C(=O)O)[C@]1(F)O[SiH2]1, barrier 289 ± 3 kJ/mol, energy change 101 ± 3 kJ/mol
* O[SiH2]C1(F)CC1=C(O)O, barrier 291 ± 3 kJ/mol, energy change 172 ± 3 kJ/mol
* C[C@@]1(C(=O)O)[C@H](F)[Si@@H]1O, barrier 332 ± 3 kJ/mol, energy change 44 ± 3 kJ/mol

Reactions of CC(=S)C(O)Cl.NO[C@@H]1[C@@H]2C[C@@H]21
* C/C(SC(ON)C1CC1)=C(\O)Cl, barrier 201 ± 4 kJ/mol, energy change -151 ± 4 kJ/mol
* C[C@@](O[C@@H]1[C@@H]2C[C@@H]21)(SN)[C@H](O)Cl, barrier 214 ± 9 kJ/mol, energy change -171 ± 4 kJ/mol
* C.O[C@@H](Cl)C(=S)NO[C@@H]1[C@@H]2C[C@@H]21, barrier 318 ± 4 kJ/mol, energy change -16 ± 4 kJ/mol

Reactions of O[C@]12C[C@H](C1)SC=N2
* C=CC/C(O)=N\C=S, barrier 177 ± 9 kJ/mol, energy change 20 ± 2 kJ/mol
* N=CSC1CC(=O)C1, barrier 187 ± 2 kJ/mol, energy change 31 ± 2 kJ/mol
* [C-]#[N+][C@]1(O)C[C@H](S)C1, barrier 268 ± 2 kJ/mol, energy change 100 ± 2 kJ/mol
* CC1CC(=O)N=CS1, barrier 300 ± 2 kJ/mol, energy change -77 ± 2 kJ/mol
* OC1(/N=C\S)C=CC1, barrier 334 ± 9 kJ/mol, energy change 122 ± 2 kJ/mol

Reactions of COC(N)(F)/C([SiH2]C)=C(/N)F
* COC(=N)/C([SiH2]C)=C(/N)F.F, barrier 149 ± 3 kJ/mol, energy change 22 ± 3 kJ/mol  (loss of hydrogen fluoride)
* COC(N)(F)C(=C=N)[SiH2]C.F, barrier 203 ± 3 kJ/mol, energy change 76 ± 3 kJ/mol  (loss of hydrogen fluoride)
* C.COC(N)(F)C(=[SiH2])C(=N)F, barrier 242 ± 3 kJ/mol, energy change 162 ± 3 kJ/mol  (loss of methane)
* CO.C[SiH2]/C(C(=N)F)=C(\N)F, barrier 244 ± 3 kJ/mol, energy change 57 ± 3 kJ/mol  (loss of methanol)
* CO[C@@](N)(F)[C@H]([SiH2]C)C(=N)F, barrier 254 ± 3 kJ/mol, energy change -20 ± 3 kJ/mol  ([1,3] hydrogen shift)
* COC(=N)F.C[SiH2]/C=C(\N)F, barrier 342 ± 3 kJ/mol, energy change 59 ± 3 kJ/mol

Reactions of CC(=O)F.CC1[BH-]2C=[N+]21
* CC1N=CB1F.CC=O, barrier 61 ± 3 kJ/mol, energy change -131 ± 3 kJ/mol
* CC1=[O+][BH-](F)C=NC1C, barrier 70 ± 3 kJ/mol, energy change -296 ± 3 kJ/mol
* CC1=[N+]2[BH-]1C2C(C)(O)F, barrier 131 ± 3 kJ/mol, energy change -50 ± 3 kJ/mol  (addition)
* C/C=[O+]/C1N=C(C)[BH-]1F, barrier 139 ± 3 kJ/mol, energy change -32 ± 3 kJ/mol

Reactions of CC1(C)CCC=C1N=O
* CC1(C)CCC2ON=C21, barrier 165 ± 9 kJ/mol, energy change 52 ± 9 kJ/mol  (ring closure (ring of 4))
* CC1(C)CC=C/C1=N\O, barrier 284 ± 9 kJ/mol, energy change -79 ± 9 kJ/mol  ([1,5] hydrogen shift)
* CC12CCCC1=NOC2, barrier 305 ± 9 kJ/mol, energy change -73 ± 9 kJ/mol
* CC1(C)CC=C/C1=N/O, barrier 314 ± 9 kJ/mol, energy change -76 ± 9 kJ/mol  ([1,5] hydrogen shift)

Reactions of C/N=N/C1C=C(N)CNO1
* C/N=N/[C@@H]1O[C@H]1[C@@]1(N)CN1, barrier 258 ± 9 kJ/mol, energy change -1 ± 3 kJ/mol
* C/N=N/C(=O)/C=C(/N)CN, barrier 262 ± 3 kJ/mol, energy change -186 ± 3 kJ/mol
* CN/N=C1\C=C(N)CNO1, barrier 275 ± 3 kJ/mol, energy change -29 ± 3 kJ/mol  ([1,3] hydrogen shift)
* C=NNC1C=C(N)CNO1, barrier 281 ± 3 kJ/mol, energy change -15 ± 3 kJ/mol  ([1,3] hydrogen shift)
* C=N/N=C/C=C(/N)CNO, barrier 356 ± 3 kJ/mol, energy change -5 ± 3 kJ/mol

Reactions of C/C(N)=C/CF.OC1=CN=C=C1
* CC(=N)[C@@H](CF)[C@@H]1C=NC=C1O, barrier 51 ± 9 kJ/mol, energy change -360 ± 9 kJ/mol  (addition)
* C/C(=C/CF)[NH2+]C1N=[C-]C=C1O, barrier 79 ± 9 kJ/mol, energy change 7 ± 9 kJ/mol  (addition)